Calculated reactions, lowest barriers found (electronic energies, gas phase; relative to separate molecules; products apart, ions in contact; closed-shell steps only; ±0.6 kcal/mol)

Reactant: NC=C=C(C=O)CO
Product: N/C=C1\OC=C1CO
Reaction energy: 13.9 kcal/mol
Barrier: 44.4 kcal/mol

Reactant: NC=C=C(C=O)CO
Product: C=O.NC=C=C=CO
Reaction energy: 37.4 kcal/mol
Barrier: 50.0 kcal/mol

Reactant: NC=C=C(C=O)CO
Product: NC=C=C1COC1O
Reaction energy: 15.8 kcal/mol
Barrier: 57.7 kcal/mol

Reactant: NC=C=C(C=O)CO
Product: NC1=CC(C=O)CO1
Reaction energy: -27.3 kcal/mol
Barrier: 87.6 kcal/mol

Reactant: NC=C=C(C=O)CO
Product: O=C[C@@H]1CO[C@@H]2[NH2+][C-]12
Reaction energy: 36.9 kcal/mol
Barrier: 89.3 kcal/mol

Reactant: NC=C=C(C=O)CO
Product: C=O.NC=C=CC=O
Reaction energy: 19.7 kcal/mol
Barrier: 90.2 kcal/mol

Reactant: CN[C@@H](Cl)[C@H](C)C(O)=C=S
Product: C/[NH+]=C/C(C)C(O)=C=S.[Cl-]
Reaction energy: 5.0 kcal/mol
Barrier: 13.5 kcal/mol

Reactant: CN[C@@H](Cl)[C@H](C)C(O)=C=S
Product: CN/C=C(/C)C(O)=C=S.Cl
Reaction energy: 17.9 kcal/mol
Barrier: 28.8 kcal/mol

Reactant: C/C=N/C=O.OC1=CN1
Product: C/C=N/[C@@H](O)[C@H]1N=C1O
Reaction energy: -52.6 kcal/mol
Barrier: -1.3 kcal/mol

Reactant: C/C=N/C=O.OC1=CN1
Product: C/C=N/COC1N=C1O
Reaction energy: -43.6 kcal/mol
Barrier: 16.7 kcal/mol

Reactant: BrC1=NNCCS1
Product: C=C.N=NC(=S)Br
Reaction energy: 47.9 kcal/mol
Barrier: 59.4 kcal/mol

Reactant: BrC1=NNCCS1
Product: C/C=[NH+]\N=C(/[S-])Br
Reaction energy: 8.6 kcal/mol
Barrier: 64.2 kcal/mol

Reactant: BrC1=NNCCS1
Product: BrSC1=NNCC1
Reaction energy: 0.2 kcal/mol
Barrier: 66.4 kcal/mol

Reactant: BrC1=NNCCS1
Product: C=CS/C(Br)=N\N
Reaction energy: 18.3 kcal/mol
Barrier: 72.5 kcal/mol

Reactant: BrC1=NNCCS1
Product: C=CNNC(=S)Br
Reaction energy: 15.4 kcal/mol
Barrier: 84.4 kcal/mol

Reactant: BrC1=NNCCS1
Product: C=N/N=C(/Br)[SH+][CH2-]
Reaction energy: 76.6 kcal/mol
Barrier: 91.9 kcal/mol